Calculated reactions and barriers (gas phase, electronic energies; from a machine-learned potential)

CS[C@H](C)[C@H:1](C)/[C:2](C)=C\N=[O:3]>>CS[C@H](C)[C@:1]1(C)[C@H:2](C)C=N[O:3]1
broken C1–H4; formed C1–O3, C2–H4
Ea = 54.6 ± 0.8 kcal/mol   ΔE = -26.3 ± 0.8 kcal/mol

CS[C@H:1](C)[C@H:2](C)/C(C)=C\N=[O:3]>>CS[CH:1](C)[O:3]/N=C\C(C)=[CH:2]/C
broken C1–C2; formed C1–O3
Ea = 55.7 ± 0.8 kcal/mol   ΔE = -7.7 ± 0.8 kcal/mol

CS[C@H](C)[C@H](C)/C(C)=[CH:1]\N=[O:2]>>CS[C@H](C)[C@H](C)C(C)=[C:1]=N[OH:2]
broken C1–H3; formed O2–H3
Ea = 61.3 ± 0.8 kcal/mol   ΔE = 2.6 ± 0.8 kcal/mol

CS[C@H:1](C)[C@H](C)/[C:2](C)=C\N=O>>C/[S+]=[C:1](\C)[C@H](C)[C@@H:2](C)/C=N\[O-]
broken C1–H3; formed C2–H3
Ea = 61.6 ± 2.2 kcal/mol   ΔE = 32.5 ± 2.2 kcal/mol

CS[C@H](C)[C@H]([CH3:1])/[C:2](C)=C\N=[O:3]>>CS[C@H](C)[C@@H]1[CH2:1][O:3]N=C[C@H:2]1C
broken C1–H4; formed C1–O3, C2–H4
Ea = 78.4 ± 0.8 kcal/mol   ΔE = -19.1 ± 0.8 kcal/mol

CS[C@@H]([C@H](C)/[C:2](C)=[CH:3]\N=O)[CH3:1]>>CS[C@H]1[C@H](C)[C@:2](C)([CH2:3]N=O)[CH2:1]1
broken C1–H4; formed C1–C2, C3–H4
Ea = 87.3 ± 0.8 kcal/mol   ΔE = 5.0 ± 0.8 kcal/mol